Calculated reaction path (electronic energies, gas phase; ±0.6 kcal/mol)

O[C@H]1CN2[C@@H](NC2(F)F)O1 → NC(F)(F)N(C=O)CC=O

Start (Å)
O -2.1 -0.6 -0.2
C -0.9 -1.0 -0.8
C -0.1 0.1 -1.4
N 0.9 0.4 -0.4
C 0.9 -0.7 0.5
N 0.3 0.2 1.6
C 0.5 1.3 0.7
F -0.6 2.0 0.4
F 1.5 2.2 1.1
O 0.0 -1.7 0.0
H -1.8 -0.1 0.5
H -1.2 -1.8 -1.6
H 0.5 -0.2 -2.3
H -0.7 1.0 -1.7
H 1.8 -1.2 0.8
H 0.8 0.2 2.5

Saddle point (Å), 28.3 kcal/mol above the start
O -1.8 -1.1 0.0
C -0.8 -1.2 -0.9
C -0.2 0.1 -1.4
N 0.9 0.4 -0.4
C 1.1 -0.8 0.3
N -0.2 0.5 1.5
C 0.5 1.3 0.7
F -0.0 2.4 0.2
F 1.7 1.8 1.2
O 0.4 -1.8 -0.1
H -1.4 -0.4 0.7
H -1.1 -2.0 -1.6
H 0.3 -0.1 -2.4
H -0.9 0.9 -1.4
H 1.9 -0.9 1.0
H -0.4 1.0 2.4

Product (Å), -18.9 kcal/mol from the start
O -1.9 -1.0 0.1
C -1.5 -0.8 -1.1
C -0.2 -0.3 -1.4
N 0.6 0.0 -0.3
C 1.6 -0.9 0.1
N -0.1 0.6 1.9
C 0.3 1.1 0.6
F -0.6 1.9 -0.0
F 1.4 1.9 0.8
O 1.8 -1.9 -0.5
H -0.9 0.0 1.8
H -2.2 -1.1 -1.9
H 0.4 -1.0 -2.0
H -0.3 0.6 -2.0
H 2.1 -0.6 1.1
H -0.4 1.4 2.5

Changing bonds at start, saddle and product (Å; atoms numbered as listed): O1–H11 0.96, 1.01, 2.24; C2–O10 1.43, 1.54, 3.56; C5–N6 1.47, 2.20, 2.87; N6–H11 2.40, 1.74, 1.01


C/C=C\SNCC → CC=N.CCC=S

Start (Å)
C 0.6 2.6 0.9
C 1.6 1.6 0.2
C 1.5 0.3 0.4
S 0.3 -0.5 1.4
N -0.1 -1.9 0.5
C -0.7 -1.7 -0.8
C -2.1 -1.1 -0.7
H 1.1 3.1 1.7
H -0.3 2.1 1.2
H 0.4 3.4 0.2
H 2.4 2.0 -0.4
H 2.2 -0.3 -0.1
H 0.7 -2.5 0.5
H -0.7 -2.7 -1.3
H -0.1 -1.1 -1.4
H -2.7 -1.8 -0.1
H -2.5 -1.0 -1.7
H -2.0 -0.1 -0.2

Saddle point (Å), 38.6 kcal/mol above the start
C 0.1 2.0 0.2
C 1.1 0.8 -0.1
C 1.7 0.1 0.9
S 0.6 -0.7 2.0
N -0.0 -1.9 0.6
C -0.5 -1.2 -0.5
C -1.9 -0.6 -0.4
H 0.7 2.9 0.4
H -0.5 1.7 1.0
H -0.5 2.2 -0.7
H 1.8 1.1 -0.9
H 2.7 -0.4 0.8
H 0.8 -2.4 0.4
H -0.2 -1.6 -1.5
H 0.4 -0.1 -0.6
H -2.7 -1.4 -0.4
H -2.1 0.1 -1.2
H -2.0 -0.1 0.6

Product (Å), 3.6 kcal/mol from the start
C 0.3 2.3 0.1
C 1.3 1.1 0.1
C 1.4 0.4 1.4
S 0.7 0.7 2.8
N 0.2 -2.1 -0.8
C -1.0 -2.1 -0.9
C -1.9 -1.1 -0.2
H 0.7 3.0 0.9
H -0.7 2.0 0.4
H 0.3 2.8 -0.8
H 2.3 1.4 -0.2
H 2.1 -0.5 1.3
H 0.6 -2.9 -1.3
H -1.6 -2.7 -1.6
H 1.0 0.4 -0.7
H -2.7 -1.6 0.3
H -2.3 -0.3 -0.9
H -1.3 -0.5 0.5

Bond lengths, start to saddle to product (Å; atoms in order): S4–N5 1.69, 1.95, 4.54; C6–H15 1.10, 1.47, 3.16; C2–H15 3.57, 1.29, 1.09